Hydrogen shift, carried by another molecule, calculated (gas phase, no zero-point energy; reactants and products apart; closed-shell steps only; ±0.8 kcal/mol)

(barrier, reaction energy; kcal/mol)
OC(Cl)=C=S.OC1NC1(O)O | O=C(Cl)C=S.OC1NC1(O)O | 33 | -25
N=C=C(O)F.OCC(Cl)SO | N=CC(=O)F.OCC(Cl)SO | 35 | -41
NC1C=C(O)C1.S=C1NS1 | NC1CC(=O)C1.S=C1NS1 | 44 | -14
C1=NCNON1.C=CCPCC | C1=NONCN1.C=CCPCC | 62 | -6